Partners for C[Si](C)(C)CF: lowest computed barriers found (gas phase, electronic energies; reactants and products apart; closed-shell steps only; from a machine-learned potential)

barrier and reaction energy in kcal/mol
hydrazine → CF.C[Si](C)(C)NN   49.3 ± 0.6   -16.6 ± 0.6
vinyl alcohol → CF.C[Si](C)(C)/C=C\O   78.6 ± 0.6   -6.2 ± 0.6
dimethylamine → CF.CN(C)[Si](C)(C)C   43.9 ± 0.7   -16.5 ± 0.6
2-methoxybutadiene → C=C(OC)C(CF)C[Si](C)(C)C   64.3 ± 0.8   -27.1 ± 0.8
hydroxylamine → C.C[Si](C)(CF)ON   48.6 ± 0.6   -24.6 ± 0.6
hydrogen fluoride → C.C[Si](C)(F)CF   37.0 ± 0.5   -36.7 ± 0.5
acetic acid → CC(=O)OC[Si](C)(C)C.F   58.4 ± 0.7   -4.5 ± 0.7
silane → C[Si](C)(C)C.F[SiH3]   58.2 ± 0.5   -58.0 ± 0.5
hydroxyborane → C[Si](C)(CF)CBO.[H][H]   38.8 ± 0.6   -0.6 ± 0.6
1,3-butadiene → C/C=C\CC[Si](C)(C)CF   55.6 ± 2.1   -18.1 ± 0.7